Dissociation, calculated barrier and reaction energy (electronic energies, gas phase; products in contact; closed-shell steps only; from a machine-learned potential)

barrier, reaction energy in kJ/mol
C/C(=C/NO)OCS | C/C([O-])=C/NO.C=[SH+] | 188 ± 9 | 173 ± 9
NC(N)(S)C=O | NC(=[NH2+])C=O.[SH-] | 126 ± 2 | 53 ± 2
CS[C@@H](C)[C@@H](N)[C@H](N)Br | CS[C@@H](C)[C@@H](N)C=[NH2+].[Br-] | 84 ± 3 | 49 ± 3
CC[C@@H](N=O)N[C@H](C)Br | C/C=[NH+]/C(CC)N=O.[Br-] | 97 ± 3 | 38 ± 3
CSC([O-])(F)CN(C)C | CSC(=O)CN(C)C.[F-] | 42 ± 3 | 16 ± 3